Computed reactions and their energies (gas phase, no zero-point energy; products apart; ±0.3 kcal/mol)

Reactant: C#CCCS
Product: C=C=C.C=S
Reaction energy: 27.3 kcal/mol

Reactant: C#CCCS
Product: C=C1CCS1
Reaction energy: -15.9 kcal/mol

Reactant: C#CCCS
Product: C#CC=C.S
Reaction energy: 19.9 kcal/mol

Reactant: C#CCCS
Product: C#CC.C=S
Reaction energy: 25.9 kcal/mol